Isomers by computed energy, kcal/mol (gas phase, no zero-point energy; best shapes found; machine-learned potential, ±0.6 kcal/mol)

C[C@H]1C(=O)OCN[C@@H]1O  0.0
C=N[C@H](O)[C@@H](C)C(=O)O  4.8
C/C=C(/O)OC/N=C/O  30.3

N/N=C1/COCC(F)S1  0.0
NNC1=COCC(F)S1  12.6
NNC(=S)CO/C=C/F  14.1
NN[C][C@H]1OC[C@@H](F)S1  37.0
N[N-]C1=COCC(F)[SH+]1  82.8